Isomers, calculated energies in kJ/mol (gas phase, electronic energies; best shapes found; machine-learned potential, ±3 kJ/mol)

C=CC1(F)CCOC1=C=O  0
O=C1[C@H]2C[C@@]13OCC[C@]23F  94
F/C1=C\COC#COCC1  215
C=C=C(F)CCOC#CO  274